Computed reactions and their energies (electronic energies, gas phase; products apart; machine-learned potential, ±0.03 eV)

C=C1CC2(CC(=O)N2)ON1

| product | reaction energy (eV) | kind |
|---|---|---|
| C=C1CC(=C)ON1.N=C=O | 0.58 | retro-[2+2] cycloaddition |
| N=C1CNC(=O)CC(=O)C1 | -2.34 |  |
| C/C(CC1=NC(=O)C1)=[NH+]/[O-] | 0.63 |  |
| O=C1C[C@@]2(C[C@@H]3CN3O2)N1 | 0.45 |  |
| C=C1CC(C)(N=C=O)ON1 | -0.42 |  |